Computed reactions, easiest found (gas phase, no zero-point energy; reactants and products apart; ±0.7 kcal/mol)

{
  "reactant": "C=N[C@@]1(O)NC[C@@]1(C)SN",
  "reactions_kcal_mol": [
    {
      "product": "C=NC(=O)C(C)(CN)SN",
      "barrier": 36.3,
      "reaction_energy": -16.7
    }
  ]
}

{
  "reactant": "CC/N=C(\\F)P(F)CC",
  "reactions_kcal_mol": [
    {
      "product": "CCN([C]F)P(F)CC",
      "barrier": 44.1,
      "reaction_energy": 20.9,
      "type": "[1,2] shift of a group"
    },
    {
      "product": "C/C=P/C(F)=N/CC.F",
      "barrier": 70.8,
      "reaction_energy": 35.4,
      "type": "loss of hydrogen fluoride"
    },
    {
      "product": "C=C.CCP(F)C(=N)F",
      "barrier": 75.3,
      "reaction_energy": 20.8,
      "type": "loss of ethylene"
    },
    {
      "product": "C/C=N/C(F)=P/CC.F",
      "barrier": 87.8,
      "reaction_energy": 37.1,
      "type": "loss of hydrogen fluoride"
    },
    {
      "product": "C/C=N\\C(F)=P/CC.F",
      "barrier": 92.5,
      "reaction_energy": 42.0,
      "type": "loss of hydrogen fluoride"
    }
  ]
}

{
  "reactant": "BrC=C=C1CO1.N#CCC1=NC1",
  "reactions_kcal_mol": [
    {
      "product": "N=C(CC1=NC1)C1(C#CBr)CO1",
      "barrier": 34.9,
      "reaction_energy": -13.4,
      "type": "addition"
    }
  ]
}